Isomers, calculated energies in kcal/mol (gas phase, no zero-point energy; best shapes found)

CC[C@@H]1CS[C@@](C)(F)CC1=O  0.0
CC[C@@H]1CS[C@@](C)(F)C=C1O  11.1 ± 0.8
CCC(CS)C(=O)/C=C(/C)F  18.3 ± 0.8
CC[C@H](C=S)C(=O)C[C@H](C)F  20.9 ± 0.8
CC/C=C/SC(C)(F)CC=O  26.9 ± 0.8
C=C(F)SCC(CC)C(=C)O  35.2 ± 0.8

C[BH2-][S+](C)C(=O)CC(F)F  0.0
C[BH2-]/[S+]=C(\CC(F)F)OC  11.8 ± 0.7
C[BH2-][S+](C)/C(O)=C\C(F)F  13.8 ± 0.7

CB(/C(C)=C/F)/C(C)=C(/N)F  0.0
C=C(CF)B(C)/C(C)=C(/N)F  4.2 ± 0.8
C/C(=C/B/C(C)=C(/N)F)CF  7.5 ± 0.8
C/C(=C\F)CB/C(C)=C(/N)F  10.7 ± 0.8
C=C(CF)CB/C(C)=C(/N)F  11.9 ± 0.8
C/C(B1CC1(C)CF)=C(\N)F  19.2 ± 0.8
C=C(CF)C/B=C(/C)C(N)F  37.5 ± 0.8

CC/N=C(\S)C=O  0.0
C/C=N/C(S)=C/O  6.4 ± 0.5
C[C@@H]1N=C(S)[C@H]1O  15.8 ± 0.5
C=CN/C(S)=C/O  16.1 ± 0.5
C=C/N=C(/S)CO  16.5 ± 0.5

CC1=C(O)C(C)(F)CCO1  0.0
C[C@@H]1[C@@](C)(O)C(=O)[C@]1(C)F  7.1 ± 0.7
C[C@@H]1[C@@](C)(F)C(=O)[C@@]1(C)O  7.6 ± 0.7
C=CC(C)(F)/C(O)=C(/C)O  16.0 ± 0.7

C=C(C)C(O)N(C)C(=O)OP  0.0
CN1OCC(C)(OP)CC1=O  35.0 ± 0.8
C=C(C)CON(C)C(=O)OP  43.6 ± 0.8
C=C(C)CON(C)C1(O)OP1  72.8 ± 0.8

CNC(=O)C(=S)SCC=O  0.0
CNC(=O)C(=S)S/C=C\O  1.7 ± 0.8
CNC1(O)OC=CSC1=S  14.9 ± 0.7

OC1=CCO[SiH2]O1  0.0
O=C(O)/C=C\[SiH2]O  3.3 ± 0.5
O=C(O)/C=C\O[SiH3]  25.4 ± 0.5
OC(O)=CC1O[SiH2]1  57.8 ± 0.5

CC1C=C(F)C(C)(C)SC1  0.0
CCC1C=C(F)C(C)(C)S1  1.0 ± 0.7
CC(C)=C(F)/C=C(/C)CS  15.8 ± 0.7
CC(C=S)/C=C(/F)C(C)C  19.6 ± 0.7

C/C=C1\CCOC1OC  0.0
C=CC(=C)C(OC)OC  21.2 ± 0.4
COC(OC)C1=CCC1  30.4 ± 0.4
COC/C=C1/CC1OC  48.2 ± 0.4